Isomers by computed energy, kJ/mol (gas phase, no zero-point energy; best shapes found; ±3 kJ/mol)

| isomer | energy |
|---|---|
| C=C=C=C[SiH2]C | 0 |
| C=C=C1C[SiH]1C | 25 |
| CC#CC1C[SiH2]1 | 44 |

| isomer | energy |
|---|---|
| CN(C)/C=C/C(=O)CN | 0 |
| CN(C)/C=C/C(O)=C\N | 61 |
| CN(C)CC1NCC1=O | 88 |

| isomer | energy |
|---|---|
| CN1CCC=C1CF | 0 |
| C=[N+]1CCC[C-]1CF | 99 |
| C[NH+]1CC=C[C-]1CF | 174 |
| C[NH+]1CCC=C1[CH-]F | 239 |

| isomer | energy |
|---|---|
| O=C1CCC(F)C1(F)F | 0 |
| O=C(F)CCC=C(F)F | 4 |
| O=C1CCC1C(F)(F)F | 7 |
| O=C[C@@H]1C[C@@H]1C(F)(F)F | 39 |
| OC1=C(C(F)(F)F)CC1 | 54 |
| OC1=CCC1C(F)(F)F | 59 |

| isomer | energy |
|---|---|
| O=C1NC[C@@H]1[Si@]1(Cl)CP1 | 0 |
| NCC(=C=O)[Si]1(Cl)CP1 | 37 |
| C=P[SiH](Cl)C(=C=O)CN | 56 |
| NC[C@@]1(C=O)P2C[Si@@]21Cl | 93 |
| OC1=C([Si]2(Cl)CP2)CN1 | 98 |

| isomer | energy |
|---|---|
| C=C(C)C1=NC=CCO1 | 0 |
| C=C/C=N\C(=O)C(=C)C | 11 |
| C=C1CC2CN=C1OC2 | 197 |
| CC1=CC2CN=C1OC2 | 222 |
| CC1=C2N=CC(CO2)C1 | 234 |